Calculated reaction energies (electronic energies, gas phase; reactants and products apart; closed-shell steps only)

product, reaction energy (kcal/mol)

Start: C=CC/C(OC)=C(\C)F
C=C(F)[C@@]1(OC)C[C@H]1C	4 ± 1
C=C=C(CC=C)OC.F	24 ± 1  (loss of hydrogen fluoride)
C=CCC(=O)C(C)(C)F	-29 ± 1  ([1,3] shift of a group)
C/C(F)=C1\CC(C)CO1	-24 ± 1


Start: CCC[C@@H](CC)[C@@H](N)CS
CCCC(/C=C/S)CC.N	14 ± 1  (loss of ammonia)
CCCC(C=N)CC.CS	18 ± 1  (loss of methanethiol)
CCCCCC.N=CCS	18 ± 1


Start: C=CN(N)C1C=C1C
CC1=CC1C/C=N\N	-9 ± 1  ([3,3] sigmatropic shift)
C=C1C=C1.C=CNN	30 ± 1
C=C=NN.CC1C=C1	31 ± 1


Start: C=[N+]=[N-].c1c[nH]cn1
C1=N[C@@H]2CN=N[C@@H]2N1	-20 ± 1  ([3+2] cycloaddition)
C1=N[C@@H]2N=NC[C@@H]2N1	-16 ± 1  ([3+2] cycloaddition)
C1=CN2CN=NC2N1	-3 ± 1  ([3+2] cycloaddition)
C=[N+]1[N-][C@@H]2C=N[C@H]1N2	24 ± 1  ([4+2] cycloaddition)
[N-]=NCC1C=[N+]=CN1	18 ± 2  (addition)
N=NCn1ccnc1	-12 ± 1  (addition)
C#[N+][N-]C1CN=CN1	23 ± 1  (addition)
[N-]=[N+]=CC1N=CCN1	6 ± 1  (addition)


Start: C1C[C@@H]2OC[C@H]12.F[C@@H]1O[C@]1(F)Br
[O-][C@](F)(Br)[C@H](F)[O+]1C[C@@H]2CC[C@@H]21	-2 ± 1


Start: C=CC1(NC)COCO1
C/C=C1/COCO1.C=N	17 ± 1
C=C/C(COCO)=N/C	7 ± 1
C=C=C(COCO)NC	21 ± 1
C[C@@H]1N(C)[C@@]12COCO2	11 ± 1
C=CC(C)(NC)OC=O	-17 ± 1


Start: C/C=C(\F)C(=N)NC(C)C
C/C=C(\F)C(=N)N.C=CC	21 ± 1  (loss of propene)
C/C=C(\F)C#N.CC(C)N	19 ± 1
CC[C@@]1(F)C[C@H](C)NC1=N	-17 ± 1


Start: C=[N+]=[N-].S
C[N+](=[N-])S	4 ± 1  (addition)
N=NCS	-13 ± 1  (addition)
C=NNS	-7 ± 1  (addition)